Loss of ammonia: 8 computed examples (gas phase, electronic energies; products apart; closed-shell steps only; ±3 kJ/mol)

barrier, reaction energy in kJ/mol
- CC(=O)OCNC(=O)C(N)C(N)=O → CC(=O)OCN1C(=O)C(N)C1=O.N: 251, +161
- C=NCC(C)(N)C(=C)O → C=N/C=C(\C)C(=C)O.N: 288, +53
- CCC1(N)CCOC1 → C/C=C1\CCOC1.N: 316, +65
- C#CCC(N)C(=O)NC → C#C/C=C/C(=O)NC.N: 244, +57
- CC(C)=C(N=O)C(C)N → C=CC(N=O)=C(C)C.N: 318, +61
- C=C(OC(N)CC)C(N)(O)O → C=C(O/C=C\C)C(N)(O)O.N: 340, +82
- CCN(CO)C(N)O → CCN(C=O)CO.N: 176, -18
- CC(C)C(N)C(=O)NCCN → CC(C)=CC(=O)NCCN.N: 302, +58